Computed reactions, easiest found (gas phase, electronic energies; relative to the pair in contact; products in contact; from a machine-learned potential, ±0.5 kcal/mol)

Reactions of C#CC(=C)C.[C-]#N
* C=C(C)/[C-]=C\C#N, ΔE -11 kcal/mol, activation energy 14 kcal/mol
* [CH-]=C(C#N)C(=C)C, ΔE -10 kcal/mol, activation energy 19 kcal/mol
* C#CC([CH2-])(C)C#N, ΔE +24 kcal/mol, activation energy 28 kcal/mol

---

Reactions of C/C=C/CC(=O)O.CC(=O)[O-]
* C/C=C/C=C(\[O-])O.CC(=O)O, ΔE +7 kcal/mol, activation energy 9 kcal/mol